Lowest calculated barriers found (electronic energies, gas phase; reactants and products apart; closed-shell steps only; ±0.6 kcal/mol)

reaction, barrier, reaction energy (kcal/mol)
C/C=N/[C@@H](C)[C@H](C)CC>>C/C=N/CC.C=CCC  58.8  25.9
C/C=N/[C@@H](C)[C@H](C)CC>>C=CC(C)CC.CC=N  71.5  22.2
BrC1=NOC2=C1S2.CC/C(O)=N\N>>CC[C@@](O)(N=N)[C@]12ON=C(Br)[C@H]1S2  -2.0  -73.5
CCC(CON)SC>>CCC(C=O)SC.N  75.5  -34.6
N#CC(O)C(=O)CO>>N=C1OCC(=O)C1O  61.2  -1.3
N#CC(O)C(=O)CO>>N#C/C(O)=C(\O)CO  68.2  6.8
N#CC(O)C(=O)CO>>N#CC(O)/C(O)=C\O  73.8  11.9